Easiest calculated reactions found for CN(C)CN=C=O, by partner (gas phase, electronic energies; relative to separate molecules; from a machine-learned potential, ±0.7 kcal/mol)

| partner | products | barrier (kcal/mol) | reaction energy (kcal/mol) |
|---|---|---|---|
| phosphaethene | C[N+]1(C)CN=C([O-])CP1 | 13.8 | -3.4 |
| methylamine | CN/C([O-])=N\C[NH+](C)C | 15.1 | 13.4 |
| hydrogen bromide | CN(C)CNC(=O)Br | 16.7 | -16.3 |
| hydrogen chloride | CN(C)CNC(=O)Cl | 21.3 | -14.8 |
| nitrone | CN(C)C/N=C1/OCN(C)O1 | 21.3 | -7.6 |
| formonitrile oxide | CN(C)C/N=c1/ocno1 | 30.9 | -23.9 |
| hydroxylamine | CN(C)CNC(=O)ON | 32.9 | -23.4 |
| pyrrole | CN(C)C/N=C1\O[C@H]2C=C[C@@H]1N2 | 36.2 | 26.9 |
| methyl vinyl ether | COCCC(=O)/N=C/N(C)C | 38.4 | -25.2 |
| phenol | CN(C)C/N=C(/O)Oc1ccccc1 | 48.1 | 3.1 |